Calculated reaction energies (gas phase, electronic energies; products apart; ±0.4 kcal/mol)

**C=C1OCCC(C)(O)O1**
1. CC(=O)CCOC(C)=O; energy change -23.3 kcal/mol
2. C=C(O)OCCC(C)=O; energy change 2.8 kcal/mol
3. C=C(O)CCOC(C)=O; energy change -12.4 kcal/mol
4. C=C(O)CCOC(=C)O; energy change 13.9 kcal/mol
5. CC(=O)OC/C=C(/C)O; energy change -13.9 kcal/mol
6. C=C(O)OC/C=C(\C)O; energy change 13.8 kcal/mol
7. C=C1OCC=C(C)O1.O; energy change 18.9 kcal/mol